Calculated reactions (gas phase, electronic energies; relative to separate molecules; closed-shell steps only)

# CN.N#C[SiH3]
1. CNC(=N)[SiH3]; activation energy 56.9 ± 0.3 kcal/mol
2. C.N#C[SiH2]N; activation energy 74.3 ± 0.4 kcal/mol

* * *

# BC.N#Cc1ccc(C#N)cc1
1. CBN=Cc1ccc(C#N)cc1; activation energy 5.0 ± 0.8 kcal/mol
2. CBC#N.N#Cc1ccccc1; activation energy 50.9 ± 0.8 kcal/mol

* * *

# BC.N#CCCO
1. CBN=CCCO; activation energy 6.6 ± 0.5 kcal/mol
2. CBC(O)CC#N.[H][H]; activation energy 28.7 ± 0.5 kcal/mol
3. C.N#CCC1[BH2-][OH+]1; activation energy 38.1 ± 0.5 kcal/mol
4. C=C=[NH+][BH2-]C.C=O; activation energy 53.2 ± 0.5 kcal/mol

* * *

# BC.COC(=O)C#N
1. CB/N=C\C(=O)OC; activation energy 7.3 ± 0.6 kcal/mol
2. CBOC.N#CC=O; activation energy 12.9 ± 0.6 kcal/mol
3. BOC.CC(=O)C#N; activation energy 33.8 ± 0.6 kcal/mol
4. COC=O.[C-]#[N+]BC; activation energy 38.4 ± 0.6 kcal/mol

* * *

# BC.CC(=O)CC#N
1. CBOC(C)CC#N; activation energy 2.4 ± 0.6 kcal/mol
2. BCC(C)(O)CC#N; activation energy 71.0 ± 0.6 kcal/mol

* * *

# BC.N#COc1ccccc1
1. CBC1(OC#N)C=CCC=C1; activation energy 42.8 ± 0.8 kcal/mol
2. CBC1C=CCC(OC#N)=C1; activation energy 43.1 ± 0.8 kcal/mol

* * *

# BC.N#CCC#N
1. CBN=CCC#N; activation energy 5.4 ± 0.5 kcal/mol
2. CB/N=C\CC#N; activation energy 5.6 ± 0.5 kcal/mol
3. BN=C(C)CC#N; activation energy 20.2 ± 0.5 kcal/mol
4. CBC(=N)CC#N; activation energy 21.7 ± 0.5 kcal/mol
5. CBN=C=CC#N.[H][H]; activation energy 27.2 ± 0.5 kcal/mol
6. BC(C#N)C#N.C; activation energy 34.1 ± 0.5 kcal/mol
7. CBC#N.CC#N; activation energy 61.5 ± 0.5 kcal/mol

* * *

# BC.N#CO
1. CBN=C=O.[H][H]; activation energy 9.4 ± 0.3 kcal/mol
2. CBOC#N.[H][H]; activation energy 12.6 ± 0.4 kcal/mol
3. BOC#N.C; activation energy 17.4 ± 0.3 kcal/mol
4. BCC(=N)O; activation energy 75.2 ± 0.4 kcal/mol

* * *

# C=P(C)(C)C.COC#N
1. C=P(C)(C)CC(=N)OC; activation energy 77.2 ± 0.7 kcal/mol

* * *

# C=P(C)(C)C.N#CCCO
1. CP(C)(C)(C)OCCC#N; activation energy -7.2 ± 0.7 kcal/mol
2. C=P(C)(C)CC(=N)CCO; activation energy 92.3 ± 0.7 kcal/mol

* * *

# C[Si](C)(C)C#N.O=[N+]([O-])O
1. C[Si](C)(C)C(=N)O[N+](=O)[O-]; activation energy 21.7 ± 0.7 kcal/mol
2. C[Si](C)(C)C1=NON(O)O1; activation energy 47.4 ± 0.7 kcal/mol
3. C[Si](C)(C)/C(O)=N/[N+](=O)[O-]; activation energy 57.1 ± 0.7 kcal/mol
4. C[Si](C)(C)/C=N/O[N+](=O)[O-]; activation energy 59.4 ± 0.7 kcal/mol

* * *

# N#CC=O.O=[N+]([O-])O
1. N#CC(O)O[N+](=O)[O-]; activation energy 13.4 ± 0.6 kcal/mol
2. O=CC1=NON(O)O1; activation energy 43.5 ± 0.6 kcal/mol
3. N#CC1OON(O)O1; activation energy 52.8 ± 0.6 kcal/mol